[R]CS with cyclopentadiene (addition): computed barriers for 7 substituents R (gas phase, electronic energies; relative to separate molecules; lowest routes found; ±0.6 kcal/mol)

R = fluoro: C1=CCC=C1.FCS → FCSC1C=CCC1

| R | barrier (kcal/mol) | reaction energy (kcal/mol) |
|---|---|---|
| 4-pyridyl | 37.5 | -19.7 |
| fluoro | 27.2 | -20.7 |
| bromo | 25.0 | -21.2 |
| methoxymethyl | 32.8 | -18.2 |
| ethyl | 30.9 | -18.7 |
| chloro | 27.3 | -21.0 |
| methylthio | 29.1 | -20.4 |